Isomers, calculated energies in kcal/mol (electronic energies, gas phase; best shapes found; ±0.6 kcal/mol)

CO[C@@H]1C[C@H]2CNCN21 < CNC/N=C/C=C/OC < CNCN1C=CC1OC
0.0, 4.7, 26.8

C[C@]12C[C@](Cl)(C1)NCC2=O < C=C(Cl)/C=C(\C)C(=O)CN < CC1(C(=O)CN)C=C(Cl)C1 < C[C@@]12C=C(Cl)[C@@H]1O[C@H]2CN < C[C@@]12C=C(Cl)[C@@H]1[C@@]2(O)CN
0.0, 8.7, 16.9, 41.0, 46.1

CC(=O)CCC(=O)OCO < C=C(O)CCC(=O)OCO < CC1=CCC(O)(OCO)O1 < C=C1CCC(O)(OCO)O1 < CC(=O)C/C=C(/O)OCO
0.0, 15.5, 20.1, 23.9, 28.2

CCC(=O)/C=C(/C)[SiH2]N < C=C(CC(=O)CC)[SiH2]N < CC[C@@H]1C[C@]2(C)N[Si@@H]2O1 < CCC(=O)CC1(C)N[SiH2]1 < CCC(=O)C/C(C)=[NH+]\[SiH2-]
0.0, 4.0, 5.5, 32.1, 41.3

CC[C@@H](C)[C@@H](C=O)CC < CCC(C)CCCC=O < CC[C@@H](C)[C@@H]1CC[C@@H]1O
0.0, 0.6, 13.4

NCCC(=O)OCC=O < NCCC(=O)O/C=C/O < NC/C=C(\O)OCC=O
0.0, 9.9, 22.4